Isomers, calculated energies in kJ/mol (electronic energies, gas phase; best shapes found; ±1.6 kJ/mol)

| isomer | energy |
|---|---|
| C=CC([O-])(C=C)C(=C)C | 0 |
| C=CC(O)(C=C)C(=C)[CH2-] | 62 |
| [CH-]=C(C)C(O)(C=C)C=C | 89 |
| C=[C-]C(O)(C=C)C(=C)C | 89 |
| [CH-]=CC(O)(C=C)C(=C)C | 91 |
| C=CC1(C(=C)C)[CH-]CO1 | 174 |
| C=[C-]C(C=C)(C=C)OC | 180 |

| isomer | energy |
|---|---|
| C=N[C@@H](N)[C@@]1(C)CN1 | 0 |
| C=C1CNN(C)C1N | 10 |
| CC1CN1N(C)C=N | 70 |
| CNN1CC1(C)C=N | 86 |
| CN1[C@@H](N)[C@@]2(C)CN12 | 98 |
| C[NH+]1C(N)C2(C)[CH-]N12 | 320 |